Calculated barriers (gas phase, electronic energies; relative to separate molecules; from a machine-learned potential)

C/C(CCF)=C(\C)C(N)O
1. C/C(C=O)=C(\C)CCF.N; activation energy 39.9 ± 0.7 kcal/mol  (loss of ammonia)
2. C/C(C=N)=C(\C)CCF.O; activation energy 49.0 ± 0.7 kcal/mol  (loss of water)
3. C=C/C(C)=C(/C)C(N)O.F; activation energy 64.7 ± 0.7 kcal/mol  (loss of hydrogen fluoride)
4. C[C@H]([C@H](N)O)[C@@]1(C)C[C@@H]1F; activation energy 78.3 ± 0.7 kcal/mol

---

CCC(=C=C(C)Br)OC
1. Br.CC#C/C(=C\C)OC; activation energy 34.3 ± 0.7 kcal/mol  (loss of hydrogen bromide)
2. C=O.CCC#CC(C)Br; activation energy 53.5 ± 0.6 kcal/mol  (loss of formaldehyde)
3. CCC(=O)/C(C)=C(/C)Br; activation energy 62.7 ± 0.6 kcal/mol  ([1,3] shift of a group)
4. C=C.COC#CC(C)Br; activation energy 63.8 ± 0.6 kcal/mol  (loss of ethylene)
5. C=C(Br)C#CCC.CO; activation energy 73.5 ± 0.7 kcal/mol  (loss of methanol)

---

C[C@H]1C[Si@@H](N=O)S1
1. C=CC.O=N[SiH]=S; activation energy 27.7 ± 2.1 kcal/mol  (retro-[2+2] cycloaddition)
2. C[C@H]1C[Si@]2(NO2)S1; activation energy 33.5 ± 2.1 kcal/mol
3. CC1C/[Si](=N\O)S1; activation energy 52.5 ± 2.1 kcal/mol  ([1,3] hydrogen shift)

---

C[C@]1(C(O)=S)C[C@@H]1F
1. C[C@]1(C(=O)S)C[C@@H]1F; activation energy 28.9 ± 0.6 kcal/mol  ([1,3] hydrogen shift)
2. CC(/C=C/F)=C(\O)S; activation energy 55.4 ± 2.1 kcal/mol
3. CC1(C(O)=S)C=C1.F; activation energy 84.4 ± 0.6 kcal/mol  (loss of hydrogen fluoride)
4. C[C@@H]1C[C@@H]1F.O=C=S; activation energy 86.1 ± 0.6 kcal/mol

---

C/C=C(/C)P1COC1S
1. CC/C(C)=P/COC=S; activation energy 27.3 ± 0.7 kcal/mol
2. C/C=C(/C)P(C=S)CO; activation energy 38.0 ± 0.6 kcal/mol
3. C/C=C(C)\P=C/S.C=O; activation energy 47.1 ± 0.6 kcal/mol  (retro-[2+2] cycloaddition)
4. C=P/C(C)=C\C.O=CS; activation energy 47.5 ± 0.6 kcal/mol  (retro-[2+2] cycloaddition)
5. C/C=C(C)\P=C\S.C=O; activation energy 52.9 ± 2.1 kcal/mol  (retro-[2+2] cycloaddition)

---

C=CC(=S)CN.NOC(O)C=O
1. C/C=C(/CN)SC(=O)C(O)ON; activation energy 25.5 ± 0.9 kcal/mol  (addition)
2. C[C@H](O[C@H](C=O)ON)C(=S)CN; activation energy 52.8 ± 0.8 kcal/mol  (addition)
3. C/C=C(/CN)SOC(C=O)ON; activation energy 53.6 ± 0.8 kcal/mol  (addition)

---

CC1=C(S)SC(N)C1
1. C[C@]1(C(=S)S)C[C@H]1N; activation energy 41.2 ± 0.6 kcal/mol  ([1,3] shift of a group)
2. CC(CC=N)=C(S)S; activation energy 52.4 ± 0.6 kcal/mol
3. C[C@H]1C[C@@H](N)SC1=S; activation energy 54.4 ± 0.6 kcal/mol
4. C/C(=C/CN)C(=S)S; activation energy 59.9 ± 0.6 kcal/mol
5. Cc1ccsc1S.N; activation energy 60.8 ± 0.6 kcal/mol  (loss of ammonia)

---

FC[C@H]1NC[C@@H](Br)/C(=N/F)S1
1. FC/C=N/CC(Br)/C(S)=N/F; activation energy 36.0 ± 0.8 kcal/mol